Isomers by computed energy, kJ/mol (electronic energies, gas phase; best shapes found; ±2 kJ/mol)

| isomer | energy |
|---|---|
| CCCC(=N)CN | 0 |
| C[C@H]1C[C@@]1(N)CN | 46 |
| C[C@H]1[CH-][C@@]1([NH3+])CN | 331 |
| C[C-]1CC1([NH3+])CN | 338 |